Calculated barriers (gas phase, no zero-point energy; machine-learned potential, ±0.03 eV)

reactant: C=C(C)[C@@H](C)NC1=[N:1][C@H:2]1[SH:3]
product: C=C(C)C(C)NC(=[NH:1])[CH:2]=[S:3]
bonds: broken N1–C2, S3–H4; formed N1–H4
barrier: 1.66 eV

reactant: C=C(C)[C@@H](C)N[C:1]1=N[C@H:2]1S
product: C=C(C)C(C)N[C:1]/N=[CH:2]\S
bonds: broken C1–C2
barrier: 1.77 eV